Lowest calculated barriers found (gas phase, no zero-point energy; products apart; closed-shell steps only; ±0.5 kcal/mol)

**C=C[Si](C)(C)ON**
- C=CO[Si](C)(C)N: Ea = 53 kcal/mol; energy change -58 kcal/mol
- C=C[Si](C)(N)OC: Ea = 56 kcal/mol; energy change -50 kcal/mol
- C[Si]1(C)CCNO1: Ea = 57 kcal/mol; energy change -12 kcal/mol
- C=C.C[Si]1(C)NO1: Ea = 71 kcal/mol; energy change +28 kcal/mol  (loss of ethylene)
- C.C=C[Si]1(C)NO1: Ea = 77 kcal/mol; energy change +26 kcal/mol  (loss of methane)
- C=C[SiH](C)C.N=O: Ea = 83 kcal/mol; energy change +64 kcal/mol